[3,3] sigmatropic shift, calculated (gas phase, no zero-point energy; closed-shell steps only)

barrier, reaction energy in eV
- C#C[C@]1(S)CC2=CO[C@@H]21 → SC1=C=CC2OC=C2C1: 1.19 ± 0.03, -1.06 ± 0.03
- C=N[C@H]1C(=S)[C@@H]1Br → Br/C=C1\C=NCS1: 0.79 ± 0.02, -1.96 ± 0.02
- C#C[C@]1(C)C[C@@H]1C=C → CC1=C=CCC=CC1: 1.06 ± 0.01, -0.41 ± 0.01
- C=C=N[C@]1(C=N)C(=O)O[C@H]1C → CC1OC(OCC#N)=C1C=N: 1.98 ± 0.03, 0.46 ± 0.03
- CC1=CN2OC(O)=C(C)C12 → C[C@@]1(C(=O)O)[C@@H]2N=C[C@@]21C: 0.59 ± 0.03, -1.39 ± 0.03
- C=C(NC(C=S)CC)OC → CC/C=C\SCC(=N)OC: 1.20 ± 0.03, -0.56 ± 0.03
- C[SiH]1C=CSSC1=O → C[Si@H]1C(=S)O[C@@H]1C=S: 2.78 ± 0.03, 1.47 ± 0.02
- C=COCC(=O)C(=O)Cl → C=C(OCC=O)C(=O)Cl: 1.93 ± 0.03, -0.09 ± 0.03
- C=C(C)OC(C)(N)/N=N/CC → CCN(CC(C)=O)/N=C(/C)N: 1.13 ± 0.03, -0.90 ± 0.03
- C=C=C(F)C/N=C/N → C=NC(N)CC#CF: 2.17 ± 0.02, 1.06 ± 0.02
- C=C=N[C@]1(C=N)C(=O)O[C@H]1C → CC1OC(=O)/C1=C\NCC#N: 1.12 ± 0.04, -1.14 ± 0.03
- C=C1OCC(SC)=CC1S → C=C(SC)[C@H]1CC(=O)[C@H]1S: 2.00 ± 0.03, 0.00 ± 0.03